Retro-[4+2] cycloaddition, calculated barrier and reaction energy (gas phase, no zero-point energy; products apart; closed-shell steps only; machine-learned potential)

barrier, reaction energy in kJ/mol
O=c1nc(O)[nH]oc1=O | N=C(O)N=C=O.O=C=O | 154 ± 9 | -246 ± 3
O=NC1=C=CCC(Cl)O1 | C#CC(=O)N=O.C=CCl | 138 ± 9 | 28 ± 9
C=C(C)C1=C[C@@H]2CC[C@H]1C2 | C=C.C=C(C)C1=CCC=C1 | 207 ± 2 | 128 ± 2
C/C=C1\OCSC=C1OC | C=O.CC=C=C(C=S)OC | 237 ± 3 | 192 ± 3
C1=C2CCCC=1SCO2 | C=C.C=C1C#CSCO1 | 150 ± 5 | 5 ± 3
BrC1=C[C@@H]2CC[C@H]1C2 | BrC1=CCC=C1.C=C | 200 ± 2 | 128 ± 2